[1,3] shift of a group, calculated (gas phase, no zero-point energy; closed-shell steps only)

(barrier, reaction energy; kJ/mol)
O=C=C1C=NSC1(F)Cl → O=C(Cl)c1cnsc1F: 100 ± 3, -100 ± 3
NC(=C=O)C(S)Cl → N/C(=C\Cl)C(=O)S: 115 ± 2, -102 ± 2
CN=C=C=NPN → C/N=C(/C#N)PN: 157 ± 2, -130 ± 2
C=C1NC1CCO → N=C1CC1CCO: 158 ± 9, -27 ± 2
C=C([SiH3])C=O → C=C=CO[SiH3]: 167 ± 2, +20 ± 2
CCC#CN(O)[SiH](C)C#N → CCC(O)=C=N[SiH](C)C#N: 169 ± 9, -194 ± 3
CCC(Cl)/C(C)=C(\C)F → CC/C=C(/C)C(C)(F)Cl: 200 ± 3, +14 ± 3
CN(O)C(=C=N)CF → C=C(C(=N)F)N(C)O: 208 ± 2, -98 ± 2
CC1(Br)C=C(CCl)O1 → C=C1O[C@](C)(Br)[C@@H]1Cl: 238 ± 9, -25 ± 2
C#CC(F)CNC → CNCC=C=CF: 286 ± 2, +13 ± 2